Calculated reaction energies (gas phase, no zero-point energy; products apart; closed-shell steps only)

# C=C=CC(CC)(CC)OC
* C=CC=C(CC)CC.C=O, ΔE = -3.9 ± 0.4 kcal/mol
* C#CC.C/C=C(/CC)OC, ΔE = +21.6 ± 0.4 kcal/mol
* C=C=CC.CCC(=O)CC, ΔE = -3.2 ± 0.4 kcal/mol

# C=NSC(C)(CC)NN
* C=C(CC)NN.CN=S, ΔE = +38.1 ± 2.1 kcal/mol
* C=NSN.CCC(C)=N, ΔE = -3.0 ± 0.6 kcal/mol

# C[C@@H]1S[C@@]2(N=O)CN12
* C/C=N/CC(=S)N=O, ΔE = -12.5 ± 0.6 kcal/mol
* CC1N=C(CN=O)S1, ΔE = -21.2 ± 0.6 kcal/mol

# CCC1(N)C=C(NC)CO1
* CCC(=N)/C=C(\CO)NC, ΔE = +2.7 ± 0.7 kcal/mol
* CC.CNc1coc(N)c1, ΔE = +12.3 ± 0.7 kcal/mol
* CCC1(N)C/C(=N/C)CO1, ΔE = -0.9 ± 0.7 kcal/mol
* CCC1=C/C(=N\C)CO1.N, ΔE = +9.4 ± 0.7 kcal/mol
* CC.CNC1=CC(=N)OC1, ΔE = +8.2 ± 0.7 kcal/mol

# CC1C(=O)CN1C=N
* C=CC(=O)C/N=C/N, ΔE = -5.6 ± 0.6 kcal/mol
* C=CC(=O)C/N=C\N, ΔE = -6.3 ± 0.6 kcal/mol
* CC1N=CNCC1=O, ΔE = -19.0 ± 0.6 kcal/mol
* C=C(O)C(C)N=C=N, ΔE = -1.0 ± 0.6 kcal/mol
* C=CN(C=N)CC=O, ΔE = -0.3 ± 0.6 kcal/mol

# CC1=CC(C)N(O)C1=O
* CC1=C([O-])[N+](O)=C(C)C1, ΔE = +19.5 ± 0.6 kcal/mol
* CC1=CC(C)=NC1=O.O, ΔE = -16.6 ± 0.7 kcal/mol
* CC1=C([O-])[N+](=O)C(C)C1, ΔE = +27.8 ± 2.1 kcal/mol
* C[C@@H]1C[C@@]2(C)ON1C2=O, ΔE = +29.5 ± 0.6 kcal/mol